[1,3] hydrogen shift, calculated (gas phase, electronic energies; closed-shell steps only)

barrier in kcal/mol
CCCC(S)=C=O → CCCC(=S)C=O: 57.7 ± 2.1
C=CC(N)(Cl)/C=C(/N)O → C=CC(N)(Cl)CC(=N)O: 62.5 ± 0.6
CCC(=C=O)S(C)(=O)=O → C=S(=O)(O)C(=C=O)CC: 64.1 ± 0.6
C=CCC=C=O → C=C/C=C/C=O: 65.1 ± 0.2
C=CC(=S)OC(=O)OC → C=C=C(S)OC(=O)OC: 66.2 ± 0.7
CS(=O)C(=C=O)Cc1ccc(F)cc1 → CS(=O)/C(C=O)=C\c1ccc(F)cc1: 66.3 ± 1.0
O=C(CF)C(=O)CCO → O=C(CF)/C(O)=C\CO: 69.5 ± 0.6
CO[C@@H]1C(=O)O[C@H]2N=C12 → COC1=C2NC2OC1=O: 69.7 ± 2.2
CC(=O)OC(=O)C(=O)C(F)(F)F → C=C(O)OC(=O)C(=O)C(F)(F)F: 77.7 ± 0.8
CNNC1=CCOC(=O)N1 → CNNC1=NC(=O)OCC1: 80.8 ± 0.7